[R]c1ccco1 with hydrogen bromide (addition): computed barriers against R (gas phase, electronic energies; relative to separate molecules; lowest routes found; machine-learned potential, ±0.6 kcal/mol)

R = oxiranyl: Br.c1coc(C2CO2)c1 → Br[C@@]1([C@@H]2CO2)C=CCO1

barrier, kcal/mol
Br.CSc1ccco1 → CSC1(Br)C=CCO1: 13.1
Br.Oc1ccco1 → OC1(Br)C=CCO1: 13.5
Br.OCCc1ccco1 → OCCC1(Br)C=CCO1: 15.5
Br.c1coc(C2CCC2)c1 → BrC1(C2CCC2)C=CCO1: 15.6
Br.CC(C)(C)c1ccco1 → CC(C)(C)C1(Br)C=CCO1: 16.0
Br.CC(C)c1ccco1 → CC(C)C1(Br)C=CCO1: 16.8
Br.CCc1ccco1 → CCC1(Br)C=CCO1: 16.8
Br.Cc1ccco1 → CC1(Br)C=CCO1: 17.3
Br.Sc1ccco1 → SC1(Br)C=CCO1: 17.9
Br.C[Si](C)(C)c1ccco1 → C[Si](C)(C)C1(Br)C=CCO1: 18.5
Br.Fc1ccco1 → FC1(Br)C=CCO1: 18.8
Br.ClCc1ccco1 → ClCC1(Br)C=CCO1: 20.2
Br.CP(C)c1ccco1 → CP(C)C1(Br)C=CCO1: 20.3
Br.c1coc(C2CO2)c1 → Br[C@@]1([C@@H]2CO2)C=CCO1: 20.5
Br.FCc1ccco1 → FCC1(Br)C=CCO1: 20.6
Br.c1coc(-c2ccncc2)c1 → BrC1(c2ccncc2)C=CCO1: 21.3
Br.[SiH3]c1ccco1 → [SiH3]C1(Br)C=CCO1: 22.4
Br.c1ccoc1 → BrC1C=CCO1: 23.1
Br.COCc1ccco1 → COCC1(Br)C=CCO1: 24.0
Br.C#Cc1ccco1 → C#CC1(Br)C=CCO1: 24.6